Computed reactant, transition state and product (gas phase, electronic energies; ±0.4 kcal/mol)

O=C=C=C=C(C=O)CO → O=c1c#cc(CO)co1 (ring closure (ring of 6))

Reactant (Å):
O -3.06 1.97 -2.89
C -2.27 1.55 -2.16
C -1.40 1.11 -1.33
C -0.52 0.60 -0.56
C 0.40 0.09 0.24
C 1.83 0.24 -0.10
O 2.26 0.80 -1.09
C 0.04 -0.69 1.47
O 0.35 -2.07 1.34
H 2.51 -0.20 0.65
H -1.01 -0.53 1.73
H 0.64 -0.34 2.31
H -0.14 -2.40 0.58

Transition state (Å), 20.4 kcal/mol above it:
O -0.85 2.09 -3.19
C -0.97 1.50 -2.20
C -1.66 0.90 -1.22
C -1.28 0.29 -0.19
C -0.10 -0.02 0.43
C 0.92 0.52 -0.40
O 0.77 1.16 -1.47
C 0.19 -0.81 1.66
O 0.47 -2.18 1.40
H 1.95 0.36 -0.07
H -0.64 -0.71 2.36
H 1.08 -0.42 2.15
H -0.27 -2.55 0.91

Product (Å), at 12.8 kcal/mol:
O -0.69 2.07 -3.13
C -0.63 1.43 -2.14
C -1.56 0.67 -1.36
C -1.30 0.06 -0.32
C -0.06 -0.06 0.37
C 0.86 0.64 -0.34
O 0.64 1.33 -1.47
C 0.23 -0.84 1.61
O 0.17 -2.24 1.41
H 1.90 0.70 -0.04
H -0.44 -0.53 2.41
H 1.25 -0.62 1.93
H -0.74 -2.48 1.23

Changing bonds at start, saddle and product (Å; atoms numbered as listed): C2–O7 4.72, 1.92, 1.44